[1,5] hydrogen shift, calculated barrier and reaction energy (gas phase, no zero-point energy; closed-shell steps only)

barrier, reaction energy in kcal/mol
CCC1=CCCC=C1>>CCC1=CC=CCC1  45.4 ± 0.3  -0.6 ± 0.3
CNOC#CN=C(C)C>>C=C(C)N=C=CONC  46.8 ± 0.6  -8.7 ± 0.6
C=C=C(/N=C/P)OC>>C=C/C(=N\C=P)OC  47.2 ± 0.6  -28.2 ± 0.6
CC/C(C#N)=N/CN=O>>CCC(=C=N)/N=C/N=O  51.4 ± 0.7  24.6 ± 0.6
ClCc1cccnc1-c1cccs1>>Cl/C=c1/cccn/c1=C1/CC=CS1  56.8 ± 0.9  41.8 ± 0.9
C#C/C(SC)=C(\C)N>>C=C=C(SC)C(C)=N  82.0 ± 0.6  0.5 ± 0.6
Sc1cccnc1>>S=C1C=CCN=C1  82.3 ± 0.5  21.8 ± 0.5
FC(F)c1ncccc1S>>FC(F)C1=NCC=CC1=S  83.8 ± 0.7  25.3 ± 0.7
BrC1=C2SN=C2CCC1>>BrC1=CCCC2=C1SN2  84.7 ± 0.8  9.2 ± 0.6
N#CCc1ccccn1>>N#C/C=C1\C=CCC=N1  87.0 ± 0.6  23.9 ± 0.6